Easiest reactions found, calculated (gas phase, no zero-point energy; relative to separate molecules; products apart, ions in contact; machine-learned potential, ±2 kJ/mol)

Start: CC#N.CNC

| product | barrier (kJ/mol) | reaction energy (kJ/mol) | kind |
|---|---|---|---|
| CC(=N)N(C)C | 202 | -51 | addition |
| C/N=C(/C)NC | 341 | -43 |  |
| CCC#N.CN | 370 | -25 |  |
| CNCC(C)=N | 392 | -30 | addition |

Start: CNC.N#CCN

| product | barrier (kJ/mol) | reaction energy (kJ/mol) | kind |
|---|---|---|---|
| C=N.C[NH2+]C.[C-]#N | 142 | 95 | loss of cyanide |
| CN(C)C(=N)CN | 190 | -61 | addition |
| C/N=C(/CN)NC | 324 | -46 |  |
| CNCC(=N)CN | 383 | -40 | addition |

Start: C#CCCC#N.CNC

| product | barrier (kJ/mol) | reaction energy (kJ/mol) | kind |
|---|---|---|---|
| C#CCCC(=N)N(C)C | 194 | -55 | addition |
| C#CCCC(=N)[NH+]([CH2-])C | 223 | 217 | addition |

Start: CC(C)CC#N.CNC

| product | barrier (kJ/mol) | reaction energy (kJ/mol) | kind |
|---|---|---|---|
| CC(C)CC(=N)N(C)C | 199 | -50 | addition |
| C#N.CC(C)CN(C)C | 351 | 48 |  |